Computed reactions, easiest found (electronic energies, gas phase; relative to separate molecules; from a machine-learned potential)

Clc1cccnc1.S=C=NC1=CC1
* S=C=N[C@]12C[C@H]1[C@@H]1N=C[C@H]2C=C1Cl, ΔE = -124 ± 4 kJ/mol, barrier 76 ± 4 kJ/mol  ([4+2] cycloaddition)
* [S+]#C/N=C1\C[C@H]1[C@@H]1C=C[N-]C=C1Cl, ΔE = 115 ± 9 kJ/mol, barrier 126 ± 9 kJ/mol  (addition)
* [S+]#C/N=C1/C[C@H]1[C@@H]1[N-]C=CC=C1Cl, ΔE = 110 ± 9 kJ/mol, barrier 128 ± 9 kJ/mol  (addition)
* S=C=N[C@]12C[C@H]1N1C=C[C@H]2C(Cl)=C1, ΔE = -34 ± 4 kJ/mol, barrier 133 ± 4 kJ/mol  ([4+2] cycloaddition)
* S=C=NC1=C[C@H]1[C@H]1C=NC=C(Cl)C1, ΔE = 23 ± 4 kJ/mol, barrier 174 ± 4 kJ/mol  (addition)
* S=C=NC1([C@H]2N=CC=C[C@@H]2Cl)C=C1, ΔE = 6 ± 4 kJ/mol, barrier 175 ± 4 kJ/mol  (addition)
* S=C(N=C1CC1)c1ccncc1Cl, ΔE = -95 ± 4 kJ/mol, barrier 227 ± 4 kJ/mol  (addition)
* S=C(N=C1CC1)c1ncccc1Cl, ΔE = -96 ± 4 kJ/mol, barrier 228 ± 4 kJ/mol  (addition)

* * *

C=C[C@]1(C)C[C@H](Cl)CO1
* C/C=C(/C)CC(Cl)C=O, ΔE = -1 ± 3 kJ/mol, barrier 203 ± 3 kJ/mol